Computed reactions, easiest found (gas phase, no zero-point energy; products apart)

Reactions of C=NC(C)(C#N)N=O

| product | reaction energy (eV) | barrier (eV) |
|---|---|---|
| C/C(C#N)=N/CN=O | -0.24 ± 0.02 | 0.73 ± 0.09 |
| C#N.C/C(C#N)=N/O | -0.74 ± 0.02 | 1.57 ± 0.02 |
| C=NC(=C)C#N.N=O | 0.94 ± 0.02 | 1.76 ± 0.02 |
| C#N.CC(=C=N)N=O | 0.74 ± 0.02 | 2.25 ± 0.03 |